Computed reactions, easiest found (gas phase, no zero-point energy; products apart; ±1.8 kJ/mol)

reaction, barrier, reaction energy (kJ/mol)
C=CSCCC>>C=CC.CC=S,197,86
C=CSCCC>>CC1CCCS1,386,-86
C=CSCCC>>C[C@@H]1CS[C@H]1C,401,-27